Calculated reaction energies (electronic energies, gas phase; reactants and products apart; closed-shell steps only)

Start: CS/C(C=[NH2+])=C(/[S-])C(C)=S
- CSC1=C(C(C)=S)SC1N: reaction energy 6.9 ± 0.7 kcal/mol  (ring closure (ring of 4))
- C.CC(=S)C(=S)C(=S)C=N: reaction energy 30.5 ± 0.7 kcal/mol  (loss of methane)
Start: C#CSSNC.CC(=S)C(=O)S
- C=C(OC(=S)C(C)=S)SSNC: reaction energy -26.9 ± 0.8 kcal/mol  (addition)
- CNSS/C=C/OC(=S)C(C)=S: reaction energy -25.4 ± 0.8 kcal/mol  (addition)
Start: CC(C)CCBN
- CCC(C)CBN: reaction energy 0.7 ± 0.5 kcal/mol
- CB(N)CC(C)C: reaction energy -10.3 ± 0.5 kcal/mol
- C=CBN.CCC: reaction energy 21.8 ± 0.5 kcal/mol
- C=CC.CCBN: reaction energy 24.9 ± 0.5 kcal/mol  (loss of propene)
Start: CC(=O)N(N)P
- C/C(=N\N)OP: reaction energy 9.6 ± 0.4 kcal/mol  ([1,3] shift of a group)
- CC(=O)N([NH3+])[PH-]: reaction energy 35.0 ± 0.4 kcal/mol  ([1,3] hydrogen shift)
- CC1(O)NN1P: reaction energy 30.0 ± 0.4 kcal/mol
- CC=O.NN=P: reaction energy 34.3 ± 0.4 kcal/mol  (loss of acetaldehyde)
- C/C(=N\P)ON: reaction energy 28.3 ± 0.4 kcal/mol  ([1,3] shift of a group)
Start: CC1=C(CO)N1.C[C@H](F)[C@H](N)O
- C[C-]1N[C@]1(CO)[NH2+][C@H](O)[C@H](C)F: reaction energy 16.4 ± 0.8 kcal/mol  (addition)
- C[C@H](F)[C@@H](O)[NH2+][C@@]1(C)N[C-]1CO: reaction energy 11.6 ± 0.8 kcal/mol  (addition)
Start: C=C1N=C(O)[C@H]2C[C@H]2[C@@H]1Br
- C=C1NC(=O)[C@H]2C[C@H]2[C@@H]1Br: reaction energy -9.7 ± 0.7 kcal/mol  ([1,3] hydrogen shift)
- OC1=C[C@H]2CCC(=N1)[C@H]2Br: reaction energy 28.8 ± 0.7 kcal/mol  ([1,5] shift of a group)
- CC1=N[C@@]2(O)[C@H]3[C@@H]([C@@H]1Br)[C@@H]32: reaction energy 28.9 ± 0.7 kcal/mol
- CC(=C/Br)/N=C(/O)C1C=C1: reaction energy 49.5 ± 0.7 kcal/mol
- CC1=NC(O)=C2C[C@H]2[C@@H]1Br: reaction energy 33.5 ± 0.7 kcal/mol  ([1,5] hydrogen shift)
Start: CC1=C(C)[C@H](F)[Si@H](C)CC1
- CC1=C(C)C[Si](C)(F)CC1: reaction energy -59.9 ± 0.7 kcal/mol
- C=C/C(C)=C(/C)C(F)[SiH2]C: reaction energy 24.6 ± 0.7 kcal/mol
Start: CN/C(O)=C(/Cl)CN
- C[NH2+]/C([O-])=C(/Cl)CN: reaction energy 16.2 ± 0.6 kcal/mol  ([1,3] hydrogen shift)
- C/N=C(\O)C(Cl)CN: reaction energy -9.3 ± 0.6 kcal/mol
- CN=C=C(Cl)CN.O: reaction energy 26.8 ± 0.6 kcal/mol  (loss of water)